Easiest reactions found, calculated (gas phase, electronic energies; relative to separate molecules; products apart, ions in contact; closed-shell steps only; machine-learned potential)

CP(C)C/C(O)=C/[Si](C)(C)C
- C=C(O)C[Si](C)(C)C.C=PC: barrier 199 ± 3 kJ/mol, ΔE = 138 ± 3 kJ/mol
- C.C[Si](C)=CC(=O)CP(C)C: barrier 200 ± 3 kJ/mol, ΔE = 140 ± 3 kJ/mol
- CP(C)CC(=O)C[Si](C)(C)C: barrier 221 ± 3 kJ/mol, ΔE = -46 ± 3 kJ/mol
- C.C[Si](C)=C=C(O)CP(C)C: barrier 410 ± 3 kJ/mol, ΔE = 236 ± 3 kJ/mol
- CP(C)C(O)/C=C\[Si](C)(C)C: barrier 469 ± 3 kJ/mol, ΔE = 53 ± 3 kJ/mol


O/C(=C/OC(F)(F)F)COC(F)(F)F
- O=C(COC(F)(F)F)COC(F)(F)F: barrier 250 ± 4 kJ/mol, ΔE = -35 ± 4 kJ/mol
- COC(F)(F)F.O=C=COC(F)(F)F: barrier 432 ± 4 kJ/mol, ΔE = 122 ± 4 kJ/mol


C=CC/C=C(\O)COC
- COCC(=O)[C@H]1C[C@H]1C: barrier 134 ± 2 kJ/mol, ΔE = -26 ± 2 kJ/mol
- COCC1=CCC(C)O1: barrier 218 ± 2 kJ/mol, ΔE = -47 ± 2 kJ/mol
- C#C.C=CC(O)COC: barrier 329 ± 2 kJ/mol, ΔE = 180 ± 2 kJ/mol


CC1CC=C=C(O)O1
- CC1CC=CC(=O)O1: barrier 63 ± 1 kJ/mol, ΔE = -242 ± 1 kJ/mol
- C#CC(=O)O.C=CC: barrier 122 ± 1 kJ/mol, ΔE = -11 ± 1 kJ/mol
- CC(O)CC=C=C=O: barrier 188 ± 1 kJ/mol, ΔE = -41 ± 1 kJ/mol
- C=CC#CO.CC=O: barrier 194 ± 1 kJ/mol, ΔE = 84 ± 1 kJ/mol
- CC(=O)CCC#CO: barrier 235 ± 1 kJ/mol, ΔE = -35 ± 1 kJ/mol


CC1=COCCCC1=O
- C=CCC(=O)C(C)C=O: barrier 232 ± 2 kJ/mol, ΔE = 28 ± 2 kJ/mol
- CC1=COCCC=C1O: barrier 267 ± 2 kJ/mol, ΔE = 44 ± 2 kJ/mol
- C/C=C/OCCC=C=O: barrier 323 ± 2 kJ/mol, ΔE = 109 ± 2 kJ/mol
- CC1=C2OC2CCOC1: barrier 332 ± 2 kJ/mol, ΔE = 189 ± 2 kJ/mol
- C=C(C)C(=O)CCC=O: barrier 386 ± 2 kJ/mol, ΔE = -1 ± 2 kJ/mol


COC#C[BH-](C)[NH2+]C(C=O)NN
- COC#C[BH-](C)[NH2+]/C(=C/O)NN: barrier 212 ± 4 kJ/mol, ΔE = 29 ± 4 kJ/mol


COC[O+]=S(C)(=O)C1CS1
- C=O.C[O+]=S(C)(=O)C1CS1: barrier 242 ± 3 kJ/mol, ΔE = 52 ± 3 kJ/mol


C/C(CN)=C(\C)NCCO
- C=CO.CC(=N)C(C)CN: barrier 246 ± 3 kJ/mol, ΔE = 35 ± 3 kJ/mol
- C[C@H]1NCCO[C@@]1(C)CN: barrier 304 ± 3 kJ/mol, ΔE = -46 ± 3 kJ/mol
- C=O.CN/C(C)=C(/C)CN: barrier 425 ± 3 kJ/mol, ΔE = 83 ± 3 kJ/mol
- C.CC(=C=NCCO)CN: barrier 447 ± 3 kJ/mol, ΔE = 94 ± 3 kJ/mol


N#CC1=C(F)N1.N[C@H]1N[C@@H]1CS
- N#C[C-](C(=N)F)[NH+]1C(N)C1CS: barrier 9 ± 4 kJ/mol, ΔE = -301 ± 4 kJ/mol


C=CCCC(=C)O
- CC1CCC(=O)C1: barrier 181 ± 1 kJ/mol, ΔE = -123 ± 1 kJ/mol
- O=C1CCCCC1: barrier 189 ± 1 kJ/mol, ΔE = -131 ± 1 kJ/mol
- C=C1CCC(C)O1: barrier 224 ± 1 kJ/mol, ΔE = -56 ± 1 kJ/mol
- C=CCCC(C)=O: barrier 240 ± 1 kJ/mol, ΔE = -49 ± 1 kJ/mol
- OC1=CCCCC1: barrier 294 ± 2 kJ/mol, ΔE = -90 ± 1 kJ/mol
- C=C1CCCCO1: barrier 295 ± 1 kJ/mol, ΔE = -41 ± 1 kJ/mol
- CC1(O)CC=CC1: barrier 298 ± 1 kJ/mol, ΔE = -70 ± 1 kJ/mol
- C=C=CCC=C.O: barrier 359 ± 1 kJ/mol, ΔE = 125 ± 1 kJ/mol
- CC1C=C(O)CC1: barrier 384 ± 1 kJ/mol, ΔE = -74 ± 1 kJ/mol


C=CP(C)Cl.N=C=CNN
- CP(Cl)CCC(C#N)NN: barrier 55 ± 3 kJ/mol, ΔE = -233 ± 3 kJ/mol


CN([C@@H](N)O)[C@H](O)Br
- Br.CN(C=O)C=O.N: barrier 151 ± 2 kJ/mol, ΔE = 17 ± 2 kJ/mol
- CNC(N)O.O=CBr: barrier 175 ± 3 kJ/mol, ΔE = 71 ± 2 kJ/mol
- CNC(O)Br.NC=O: barrier 177 ± 3 kJ/mol, ΔE = 21 ± 2 kJ/mol
- CN(C=N)C(O)Br.O: barrier 200 ± 2 kJ/mol, ΔE = 45 ± 2 kJ/mol